Isomers by computed energy, kcal/mol (gas phase, electronic energies; best shapes found)

| isomer | energy |
|---|---|
| FC1=CCC(CCl)=C1 | 0.0 |
| C=C=C(Cl)C(F)C=C | 37.9 ± 0.6 |
| C=CC(F)C#CCCl | 39.8 ± 0.6 |
| C[C@@H]1C(=C=CCl)[C@H]1F | 54.4 ± 0.6 |

| isomer | energy |
|---|---|
| NN1SNC(O)C1=O | 0.0 |
| NN1SNC(O)=C1O | 21.6 ± 0.6 |
| N/N=C(\[O-])C(O)[NH+]=S | 22.9 ± 2.1 |

| isomer | energy |
|---|---|
| N#CC1CNC1=O | 0.0 |
| N#CC(=C=O)CN | 12.9 ± 0.5 |
| N#CC1=C(O)NC1 | 23.0 ± 0.5 |
| N=C=C1CNC1=O | 25.1 ± 0.5 |
| N=C1NCC1=C=O | 30.2 ± 0.5 |

| isomer | energy |
|---|---|
| O=C(S)/C=C1\C=CCC1=O | 0.0 |
| O=C1CCC=C1C1SC1=O | 8.6 ± 0.7 |
| O=C1C=C(C2OC2=S)CC1 | 26.0 ± 0.7 |
| O=C1S[C@@]2(O)CCC3=C2[C@H]13 | 58.8 ± 0.7 |
| O=C1CCC2=C1C2C(=O)S | 59.9 ± 0.7 |
| O=C1CCC2=C1C2C(O)=S | 61.8 ± 0.7 |
| O[C@@]12CCC3=C1[C@H]3C(=S)O2 | 71.9 ± 0.7 |

| isomer | energy |
|---|---|
| CC1(C)CNCC1CF | 0.0 |
| C=C(C)C(C)(F)CNC | 11.6 ± 0.6 |
| C=C(C)C(CF)CNC | 16.9 ± 0.6 |

| isomer | energy |
|---|---|
| CCCN(C)C(C)=O | 0.0 |
| C[C@@H]1CN(C)[C@H](C)O1 | 17.0 ± 0.6 |
| C/C=C/N(C)C(C)O | 24.0 ± 0.6 |
| C=NC(C)OC(C)C | 27.0 ± 0.6 |
| C=CN(C)CC(C)O | 27.5 ± 0.6 |
| C=CCN(C)C(C)O | 30.1 ± 0.6 |

| isomer | energy |
|---|---|
| O=C(CBr)C1=CCSC1 | 0.0 |
| C/C(=C\C=S)C(=O)CBr | 13.7 ± 0.6 |
| C=C(C(=O)CBr)C1CS1 | 17.1 ± 0.6 |
| C=C(/C=C/S)C(=O)CBr | 18.2 ± 0.6 |
| C=C(/C=C\S)C(=O)CBr | 19.2 ± 0.6 |
| C=C(CC=S)C(=O)CBr | 19.8 ± 0.6 |
| C=C(S)C(=C)C(=O)CBr | 20.4 ± 0.6 |
| C=C(/C(O)=C\Br)C1CS1 | 30.1 ± 0.6 |

| isomer | energy |
|---|---|
| N#CC#CC1=N[C@@H]2O[C@H]12 | 0.0 |
| N#CC#CC1=CC2ON12 | 23.3 ± 0.6 |
| N#CC#CC1=[N+]([O-])C=C1 | 27.3 ± 0.7 |

| isomer | energy |
|---|---|
| CSC(=N)CCCCl | 0.0 |
| CCC(Cl)C(=N)SC | 1.5 ± 0.6 |
| CS[C@@]1(N)CC[C@@H]1Cl | 11.6 ± 0.6 |

| isomer | energy |
|---|---|
| N=CCC(S)NC(N)=O | 0.0 |
| NC1=N[C@@H](S)C[C@@H](N)O1 | 3.6 ± 0.7 |
| N=C1N[C@@H](S)C[C@@H](N)O1 | 8.0 ± 0.7 |